Calculated reaction energies (electronic energies, gas phase; products apart; closed-shell steps only; from a machine-learned potential, ±0.6 kcal/mol)

Start: C#CC1(S)OC=NS1
- C#CC(=S)O/C=N\S: reaction energy +9.0 kcal/mol
- C#CC12OCN=S1S2: reaction energy +22.1 kcal/mol
- C#CC(=S)S/N=C\O: reaction energy -1.6 kcal/mol
- SC=C=C1OC=NS1: reaction energy -7.4 kcal/mol
- C#C.S=c1ocns1: reaction energy +1.9 kcal/mol

Start: COC1(C)COC(C)=CSC1
- CC1=CSC=C(C)OC1.CO: reaction energy +19.3 kcal/mol
- C[C@@]12CO[C@@](C)(CO1)CSC2: reaction energy -14.8 kcal/mol

Start: O/N=C/C1OCO1
- C=O.O=C/C=N/O: reaction energy -2.9 kcal/mol
- N#CC1OCO1.O: reaction energy -23.9 kcal/mol

Start: FSC1(Br)C=NC1
- C=N/C=C(/Br)SF: reaction energy -3.6 kcal/mol
- F[S+]1C=NC[C-]1Br: reaction energy -3.1 kcal/mol
- C=N/C=C(\Br)SF: reaction energy -4.5 kcal/mol
- Br.FSC1=CN=C1: reaction energy +53.1 kcal/mol